Loss of water, calculated (electronic energies, gas phase; products apart; closed-shell steps only; from a machine-learned potential, ±0.6 kcal/mol)

(reaction energy, barrier; kcal/mol)
CCC1(O)SC=CC1=O>>C/C=C1\SC=CC1=O.O  8  69
C/N=C/OCC(=O)O>>C/N=C/OC=C=O.O  48  82
C[C@@H](O)N[C@@]1(C)CO1>>C/C=N/C1(C)CO1.O  13  57
CC1=C(C)P(Cl)OC(C)(O)C1>>CC1=CC(C)=C(C)P(Cl)O1.O  12  68
CS/C(O)=C/CCO>>C=C/C=C(\O)SC.O  8  67
C[C@@H]1CO[C@@](C)(O)N1>>CC1=NC(C)CO1.O  4  44
C=C/C(C)=C(/O)NC>>C=CC(C)=C=NC.O  21  62
C=C=C(CN)C(C)O>>C#C/C(=C\C)CN.O  12  72
CC1=CC[C@@H](CCS)[C@H]1O>>CC1=CC(CCS)C=C1.O  10  66
CC(C)=C(CO)CON>>C=C(C)C(=C)CON.O  9  65
C=C(O)COCO>>C=C=COCO.O  31  89
OCOC(O)(CO)NS>>O.OCO/C(CO)=N/S  13  65